Easiest reactions found, calculated (electronic energies, gas phase; products apart; closed-shell steps only; machine-learned potential)

{"reactant": "CN[C@H](C)[C@H](C)CN", "reactions_kcal_mol": [{"product": "C=CC(C)CN.CN", "barrier": 70.7, "reaction_energy": 19.3, "error": 0.6, "type": "loss of methylamine"}, {"product": "C=C(C)C(C)NC.N", "barrier": 74.8, "reaction_energy": 12.2, "error": 0.6, "type": "loss of ammonia"}, {"product": "C/C=N/C.CCCN", "barrier": 102.6, "reaction_energy": 15.5, "error": 0.6}, {"product": "C/C=N\\C.CCCN", "barrier": 104.4, "reaction_energy": 19.0, "error": 0.6}, {"product": "C=N.CCC(C)NC", "barrier": 106.4, "reaction_energy": 22.5, "error": 0.6}]}

---

{"reactant": "C/C=C(\\C)C(Br)CPC=O", "reactions_kcal_mol": [{"product": "CC[C@]1(C)OC=PC[C@@H]1Br", "barrier": 34.3, "reaction_energy": -11.4, "error": 0.7}, {"product": "Br.C/C=C(C)/C=C/PC=O", "barrier": 45.7, "reaction_energy": 17.0, "error": 0.7, "type": "loss of hydrogen bromide"}, {"product": "CC1=C(Br)CP[C@H](O)[C@@H]1C", "barrier": 45.9, "reaction_energy": -10.9, "error": 0.7}, {"product": "Br.C=C/C(C)=C\\CPC=O", "barrier": 50.8, "reaction_energy": 18.5, "error": 0.7, "type": "loss of hydrogen bromide"}, {"product": "C/C=C(\\C)C(Br)C/P=C/O", "barrier": 51.2, "reaction_energy": 5.2, "error": 0.7, "type": "[1,3] hydrogen shift"}, {"product": "CC1=C(Br)CPCOC1C", "barrier": 51.9, "reaction_energy": 1.5, "error": 0.7}]}

---

{"reactant": "C=CC1=NCCC1CN", "reactions_kcal_mol": [{"product": "C[C@H]1NC[C@@H]2CCN=C21", "barrier": 61.4, "reaction_energy": -7.1, "error": 0.7}, {"product": "C[C@H]1NC[C@H]2CCN=C21", "barrier": 63.7, "reaction_energy": -6.9, "error": 0.7}, {"product": "C=CC1=NCCC1=C.N", "barrier": 64.8, "reaction_energy": 12.0, "error": 0.7, "type": "loss of ammonia"}, {"product": "C=C[C@]12NCC[C@H]1CN2", "barrier": 69.0, "reaction_energy": 14.1, "error": 0.6}, {"product": "C=C=C1NCCC1CN", "barrier": 71.7, "reaction_energy": 21.0, "error": 0.6, "type": "[1,3] hydrogen shift"}, {"product": "C=CC1=NCCC1.C=N", "barrier": 102.5, "reaction_energy": 20.8, "error": 0.7}]}

---

{"reactant": "C/C=C/N=C\\CNCC", "reactions_kcal_mol": [{"product": "CC/C=N/C=C/NCC", "barrier": 60.6, "reaction_energy": -8.7, "error": 0.6, "type": "[1,5] hydrogen shift"}, {"product": "CCC1N=CCN1CC", "barrier": 79.1, "reaction_energy": -17.1, "error": 0.6}, {"product": "CCN1CC=NCC1C", "barrier": 95.7, "reaction_energy": -15.1, "error": 0.8}]}

---

{"reactant": "CCO/C(O)=N\\C(O)=C\\NC", "reactions_kcal_mol": [{"product": "CCOC1(O)N=C([CH-][NH2+]C)O1", "barrier": 42.9, "reaction_energy": 42.0, "error": 0.8}]}

---

{"reactant": "CP1[C@]2(Cl)[C@H](CO)C[Si@]12Cl", "reactions_kcal_mol": [{"product": "CP1=C(Cl)C(CO)C[Si]=1Cl", "barrier": 30.0, "reaction_energy": 11.8, "error": 2.2, "type": "ring opening"}]}

---

{"reactant": "C[C@@]12[C@@H](CC[C@H]1N)[C@H]2Cl", "reactions_kcal_mol": [{"product": "C[C@@]1(Cl)C=CCC[C@H]1N", "barrier": 37.8, "reaction_energy": -15.4, "error": 0.7}, {"product": "C[C@]12C=CC[C@H]1[C@H]2Cl.N", "barrier": 72.0, "reaction_energy": 13.2, "error": 0.6, "type": "loss of ammonia"}, {"product": "C=C1[C@H](N)CCC[C@H]1Cl", "barrier": 79.4, "reaction_energy": -13.0, "error": 2.1}, {"product": "CC[C@H]1[C@@H](Cl)[C@@]1(C)C=N", "barrier": 98.3, "reaction_energy": 9.6, "error": 0.6}, {"product": "C[C@H]1[C@H](Cl)[C@@H]1CCC=N", "barrier": 100.0, "reaction_energy": 12.4, "error": 0.7}]}

---

{"reactant": "CCN(C)C(O)N(CC)CF", "reactions_kcal_mol": [{"product": "CCN(C)C=O.CCNCF", "barrier": 43.2, "reaction_energy": -3.9, "error": 0.8}, {"product": "CC[C@H](C)N(CF)[C@@H](O)NC", "barrier": 103.7, "reaction_energy": -2.9, "error": 0.8}]}

---

{"reactant": "C/C=C1\\CC(C)=NC1(C)C=O", "reactions_kcal_mol": [{"product": "C/C=C1\\C=C(C)NC1(C)C=O", "barrier": 53.4, "reaction_energy": 0.0, "error": 0.8}, {"product": "C=C[C@]12CC(C)=N[C@@]1(C)[C@@H]2O", "barrier": 59.2, "reaction_energy": 18.8, "error": 0.8}, {"product": "C/C=C1\\C=C(C)N=C1C.C=O", "barrier": 62.1, "reaction_energy": 22.9, "error": 0.9, "type": "loss of formaldehyde"}, {"product": "C\\C=C/C=C(C)\\N=C(\\C)C=O", "barrier": 67.7, "reaction_energy": 19.5, "error": 0.8}, {"product": "C=C1N=C(C)C/C1=C\\C.C=O", "barrier": 75.7, "reaction_energy": 27.7, "error": 0.8, "type": "loss of formaldehyde"}]}

---

{"reactant": "C[BH2-][O+]1CC1NC(C)=O", "reactions_kcal_mol": [{"product": "CBOCCNC(C)=O", "barrier": 17.4, "reaction_energy": -64.7, "error": 0.6}, {"product": "CBOC(C)NC(C)=O", "barrier": 35.4, "reaction_energy": -70.2, "error": 0.6}, {"product": "BOC(CC)NC(C)=O", "barrier": 46.5, "reaction_energy": -57.8, "error": 0.7}]}

---

{"reactant": "CC1CC(=O)[BH2-][SH+]1", "reactions_kcal_mol": [{"product": "C=CC.[O+]#C[BH2-]S", "barrier": 24.5, "reaction_energy": 8.5, "error": 0.5, "type": "retro-[3+2] cycloaddition"}, {"product": "BSC(C)CC=O", "barrier": 37.8, "reaction_energy": -7.5, "error": 0.5}, {"product": "CC1CC2(O)[BH2-][S+]12", "barrier": 38.0, "reaction_energy": 0.7, "error": 0.5}, {"product": "CC(C)S[BH2-]C#[O+]", "barrier": 53.1, "reaction_energy": -14.8, "error": 0.5}, {"product": "CC1C=C(O)[BH2-][SH+]1", "barrier": 63.7, "reaction_energy": 5.0, "error": 0.5, "type": "[1,3] hydrogen shift"}]}

---

{"reactant": "NSC(N)=C=C=CO", "reactions_kcal_mol": [{"product": "N=C(C=C=CO)SN", "barrier": 47.1, "reaction_energy": -15.6, "error": 0.6, "type": "[1,3] hydrogen shift"}, {"product": "NSC(N)=C=CC=O", "barrier": 51.3, "reaction_energy": -16.8, "error": 0.6, "type": "[1,3] hydrogen shift"}, {"product": "NSC(=[NH2+])C=C=C[O-]", "barrier": 52.5, "reaction_energy": 3.4, "error": 0.7, "type": "[1,4] hydrogen shift"}, {"product": "NSC(N)C#CC=O", "barrier": 55.4, "reaction_energy": -6.6, "error": 0.6, "type": "[1,5] hydrogen shift"}]}